Computed reactions, easiest found (electronic energies, gas phase; products apart; closed-shell steps only)

**CCC#CC[Si](N)(O)O**

| product | barrier (kcal/mol) | reaction energy (kcal/mol) | kind |
|---|---|---|---|
| C=C=CCC.N[Si](=O)O | 44.0 ± 0.6 | 39.6 ± 0.7 |  |
| C=C=CCC.N=[Si](O)O | 61.4 ± 0.6 | 57.6 ± 0.6 |  |
| CCC#C[CH-][Si]([NH3+])(O)O | 62.0 ± 0.6 | 45.2 ± 0.6 | [1,3] hydrogen shift |
| CC#CCC.N=[Si](O)O | 80.5 ± 0.6 | 54.1 ± 0.6 |  |

**C=C[C@H]1O[C@]1(C)CNS**

| product | barrier (kcal/mol) | reaction energy (kcal/mol) | kind |
|---|---|---|---|
| C=C(CNS)O/C=C\C | 47.6 ± 0.7 | -1.2 ± 0.6 |  |
| C=CC(O)/C(C)=C/NS | 62.4 ± 0.6 | -9.5 ± 0.6 |  |
| C=CC(O)C(=C)CNS | 63.0 ± 0.6 | -3.9 ± 0.6 |  |
| C=CC(O)/C(C)=C\NS | 64.4 ± 0.6 | -9.2 ± 0.6 |  |
| C=C=CC(C)(O)CNS | 77.1 ± 0.6 | 2.6 ± 0.6 |  |

**N=c1cnsnc1**

| product | barrier (kcal/mol) | reaction energy (kcal/mol) | kind |
|---|---|---|---|
| NC1=C=NSN=C1 | 62.3 ± 0.6 | 42.0 ± 0.6 | [1,3] hydrogen shift |
| N=c1[c-][nH+]snc1 | 87.5 ± 0.5 | 47.1 ± 0.5 | [1,2] hydrogen shift |
| C=NS/N=C\C#N | 112.8 ± 0.5 | 20.2 ± 0.5 |  |

**C/C=C(\C)C1(C(C)=O)CCO1**

| product | barrier (kcal/mol) | reaction energy (kcal/mol) | kind |
|---|---|---|---|
| C=C(C(C)=O)/C(C)=C/C.C=O | 58.5 ± 2.0 | 12.7 ± 0.4 | retro-[2+2] cycloaddition |
| C/C=C(\C)[C@]1(CC=O)O[C@@H]1C | 77.7 ± 0.4 | 4.9 ± 0.4 |  |
| C/C=C(C)/C(=C/CO)C(C)=O | 93.7 ± 0.5 | -7.3 ± 0.4 |  |